Computed reactions and barriers (electronic energies, gas phase; reactants and products apart; closed-shell steps only; machine-learned potential)

reactant: CO[C@@H]1[C@@](C)(N)[C@H:2]([NH2:3])[C@H:1]1C
product: CO[C@@H]1[C@@](C)(N)[CH:2]=[C:1]1C.[NH3:3]
bonds: broken C1–H4, C2–N3; formed N3–H4
reaction energy: +0.91 ± 0.03 eV
barrier: 3.23 ± 0.03 eV

reactant: CO[C@H]1[C@H](C)[C@@H](N)[C@:1]1([CH3:2])[NH2:3]
product: CO[C@H]1[C@H](C)[C@@H](N)[C:1]1=[NH:3].[CH4:2]
bonds: broken C1–C2, N3–H4; formed C2–H4
reaction energy: +0.80 ± 0.03 eV
barrier: 3.84 ± 0.09 eV

---

reactant: CNCCC[C:1](N)([OH:2])[Cl:3]
product: CNCCC[C:1](N)=[O:2].[ClH:3]
bonds: broken C1–Cl3, O2–H4; formed Cl3–H4
reaction energy: -0.21 ± 0.03 eV
barrier: 0.40 ± 0.03 eV

reactant: CNCCC[C:1](Cl)([NH2:2])[OH:3]
product: CNCCC[C:1](Cl)=[O:3].[NH3:2]
bonds: broken C1–N2, O3–H4; formed N2–H4
reaction energy: +0.15 ± 0.03 eV
barrier: 1.60 ± 0.03 eV

reactant: CNCC[CH2:1][C:2](O)([NH2:3])[Cl:4]
product: CNCC/[CH:1]=[C:2](\O)[NH2:3].[ClH:4]
bonds: broken C1–H5, C2–Cl4, N3–H6; formed N3–H5, Cl4–H6
reaction energy: +0.83 ± 0.03 eV
barrier: 3.37 ± 0.03 eV

reactant: CNCC[CH2:1][C:2](N)(Cl)[OH:3]
product: CNCC[CH3:1].N[C:2](Cl)=[O:3]
bonds: broken C1–C2, O3–H4; formed C1–H4
reaction energy: -0.04 ± 0.03 eV
barrier: 3.67 ± 0.03 eV

reactant: CNCC[CH2:1][C:2](O)(Cl)[NH2:3]
product: CNCC[CH3:1].O[C:2](Cl)=[NH:3]
bonds: broken C1–C2, N3–H4; formed C1–H4
reaction energy: +0.69 ± 0.03 eV
barrier: 4.45 ± 0.03 eV

---

reactant: C=C1N[NH:1]CC(C)[B:2]1[CH:3]=[O:4]
product: C=C1N[NH+:1]2CC(C)[B-:2]12[O:4][CH:3]
bonds: broken B2–C3; formed N1–B2, B2–O4
reaction energy: +1.66 ± 0.03 eV
barrier: 2.05 ± 0.03 eV

reactant: CC1B(C=O)C(=[CH2:1])[NH:2][NH:3][CH2:4]1
product: CC(B(C=O)C([CH3:1])=[NH:2])[CH:4]=[NH:3]
bonds: broken N2–N3, C4–H5; formed C1–H5
reaction energy: -0.49 ± 0.03 eV
barrier: 2.35 ± 0.03 eV

reactant: CC1CN[NH:2]C(=[CH2:1])B1C=O
product: CC1CN[NH2+:2]C(=[CH-:1])B1C=O
bonds: broken C1–H3; formed N2–H3
reaction energy: +2.45 ± 0.03 eV
barrier: 2.91 ± 0.03 eV

reactant: C=C1[NH:1]N[CH2:2][CH:3](C)[B:4]1C=O
product: C=C1[NH2+:1]N[CH:2]=[C:3](C)[BH-:4]1C=O
bonds: broken C2–H5, C3–H6; formed N1–H5, B4–H6
reaction energy: +0.65 ± 0.03 eV
barrier: 3.40 ± 0.03 eV

---

reactant: C/C(C#[CH:1])=C/N=[N:2]\C
product: CC1=C=[CH:1][N:2](C)N=C1
bonds: formed C1–N2
reaction energy: -0.77 ± 0.03 eV
barrier: 1.80 ± 0.03 eV

reactant: C#C/[C:1](C)=[CH:2]\N=N/C
product: C#C[CH:1](C)[C:2]#[N+][N-]C
bonds: broken C2–H3; formed C1–H3
reaction energy: +0.74 ± 0.02 eV
barrier: 2.78 ± 0.03 eV

reactant: C#C/[C:1](C)=C\N=N/[CH3:2]
product: C#C[CH:1](C)/C=N/N=[CH2:2]
bonds: broken C2–H3; formed C1–H3
reaction energy: -0.48 ± 0.03 eV
barrier: 2.96 ± 0.03 eV

---

reactant: CC1=[C:3](F)[BH-:4]([N+:1]2(C)CC(N)[O:2]2)C1
product: CC1=[C:3](F)[N+:1]2(C)CC(N)[O:2][BH-:4]2C1
bonds: broken N1–O2, C3–B4; formed N1–C3, O2–B4
reaction energy: -3.72 ± 0.04 eV
barrier: 1.76 ± 0.04 eV

---

reactant: CN=C=C(OC)[CH:1]([CH3:2])[F:3]
product: CN=C=C(OC)[CH:1]=[CH2:2].[FH:3]
bonds: broken C1–F3, C2–H4; formed F3–H4
reaction energy: +0.53 ± 0.03 eV
barrier: 2.34 ± 0.03 eV

reactant: CC(F)[C:2](=C=[N:1]C)[O:3][CH3:4]
product: CC(F)[C:2]#C[NH:1]C.[O:3]=[CH2:4]
bonds: broken C2–O3, C4–H5; formed N1–H5
reaction energy: +0.89 ± 0.03 eV
barrier: 2.45 ± 0.03 eV

---

reactant: Cl[C@:1]1([Br:2])[C@]2(CN2)CO[CH2:3]1
product: Cl[C:1]1=[CH:3]OCC12CN2.[BrH:2]
bonds: broken C1–Br2, C3–H4; formed Br2–H4
reaction energy: +0.62 ± 0.03 eV
barrier: 2.30 ± 0.03 eV

reactant: Cl[C@@]1(Br)COC[C@@:1]12[CH2:2][NH:3]2
product: ClC1(Br)COC/[C:1]1=[N:3]/[CH3:2]
bonds: broken C1–C2, N3–H4; formed C2–H4
reaction energy: -0.39 ± 0.03 eV
barrier: 2.93 ± 0.03 eV

reactant: Cl[C@@]1(Br)CO[CH2:1][C@@:2]12C[NH:3]2
product: ClC1(Br)CO[CH:1]=[C:2]1C[NH2:3]
bonds: broken C1–H4, C2–N3; formed N3–H4
reaction energy: -0.67 ± 0.03 eV
barrier: 3.07 ± 0.03 eV

---

reactant: C[C@@H]1[C@@H](N)[CH2:2][PH:1]1.O[CH:3]1N[SiH2:4]1
product: C[C@@H]1[C@@H](N)[CH2:2][SiH2:4]N[C@H:3](O)[PH:1]1
bonds: broken P1–C2, C3–Si4; formed P1–C3, C2–Si4
reaction energy: -2.54 ± 0.03 eV
barrier: 1.73 ± 0.03 eV